Addition, calculated (electronic energies, gas phase; relative to separate molecules; closed-shell steps only; ±0.6 kcal/mol)

barrier, reaction energy in kcal/mol
C=CO.COc1ccc(C#N)cc1 → COc1ccc(C(=N)CC=O)cc1: 24.4, -13.7
CC(=O)O.CP(C)C#N → CC(=O)OC(=N)P(C)C: 26.4, 4.0
C=CC(=C)OC.N#CO → C=CC(CN=C=O)OC: 33.3, -33.8
CC#N.Nc1ccccc1 → CC(=N)C1C=CC=CC1=N: 39.9, 22.6
C=CC#N.C=COC → C=C=C=NC(C)OC: 47.8, 17.3
N#CCN.c1ccoc1 → N=C(CN)c1ccoc1: 90.8, -10.0